Lowest calculated barriers found (gas phase, electronic energies; products apart; machine-learned potential, ±0.02 eV)

C#CCNC(C)C

| product | barrier (eV) | reaction energy (eV) |
|---|---|---|
| C=C=C.CC(C)=N | 1.87 | 0.32 |
| C#C.C=NC(C)C | 3.12 | 0.93 |
| C#CCN.C=CC | 3.19 | 0.89 |
| C=C1CN1C(C)C | 3.92 | 0.10 |